Calculated reactions, lowest barriers found (electronic energies, gas phase; reactants and products apart; closed-shell steps only; from a machine-learned potential)

**C=C=C(CC)[C@H](N)[C@H](C)F**
1. CC#CCC.CC(F)C=N; reaction energy +81 ± 3 kJ/mol; barrier 213 ± 3 kJ/mol
2. C=C.CC#C[C@H](N)[C@H](C)F; reaction energy +111 ± 3 kJ/mol; barrier 259 ± 3 kJ/mol
3. C=C=C(CC)/C(N)=C\C.F; reaction energy +45 ± 3 kJ/mol; barrier 266 ± 3 kJ/mol


**CC(=S)[C@](C)(ON)[C@@H](S)Cl**
1. CC(=S)C(C)(C=S)ON.Cl; reaction energy +59 ± 3 kJ/mol; barrier 161 ± 3 kJ/mol
2. CC(=S)C(C)ON.S=CCl; reaction energy +83 ± 3 kJ/mol; barrier 337 ± 3 kJ/mol


**FC1(OCl)CC1.NC1=NCS[C]1**
1. NC1=NCSC1(Cl)OC1(F)CC1; reaction energy -370 ± 4 kJ/mol; barrier 50 ± 4 kJ/mol


**NC1=C(O)NN1**
1. N=C(N)C(=N)O; reaction energy -267 ± 2 kJ/mol; barrier 86 ± 2 kJ/mol
2. NNC(N)=C=O; reaction energy -26 ± 2 kJ/mol; barrier 250 ± 2 kJ/mol


**CN(O)COCCl**
1. C=[N+](C)[O-].OCCl; reaction energy +59 ± 2 kJ/mol; barrier 128 ± 2 kJ/mol
2. C/N=C\OCCl.O; reaction energy -116 ± 2 kJ/mol; barrier 262 ± 2 kJ/mol
3. C/N=C/OCCl.O; reaction energy -130 ± 2 kJ/mol; barrier 284 ± 2 kJ/mol
4. Cl.ON1CCOC1; reaction energy +7 ± 2 kJ/mol; barrier 312 ± 2 kJ/mol
5. CN=O.COCCl; reaction energy +105 ± 2 kJ/mol; barrier 475 ± 2 kJ/mol


**C/N=C1\OCCS1**
1. C/N=C/SCC=O; reaction energy +40 ± 2 kJ/mol; barrier 345 ± 2 kJ/mol
2. CN=C=[O+]CC[S-]; reaction energy +343 ± 9 kJ/mol; barrier 347 ± 9 kJ/mol


**O=C1OC1(Cl)Cl**
1. O=C(Cl)Cl.[C-]#[O+]; reaction energy -124 ± 2 kJ/mol; barrier 67 ± 2 kJ/mol


**N#COC1C(=O)CN1N**
1. N#CO/C=C(/O)CN=N; reaction energy +5 ± 3 kJ/mol; barrier 133 ± 3 kJ/mol
2. N#CN(N)CC(=O)C=O; reaction energy -89 ± 3 kJ/mol; barrier 161 ± 3 kJ/mol
3. C=NN.N#COC=C=O; reaction energy +116 ± 3 kJ/mol; barrier 163 ± 3 kJ/mol
4. N#COCC(=O)CN=N; reaction energy -23 ± 3 kJ/mol; barrier 182 ± 9 kJ/mol
5. N.N#COC1=NCC1=O; reaction energy -34 ± 3 kJ/mol; barrier 220 ± 3 kJ/mol
6. C=C(O)C(N=N)OC#N; reaction energy -9 ± 3 kJ/mol; barrier 223 ± 3 kJ/mol
7. N.N#COC1N=CC1=O; reaction energy -14 ± 3 kJ/mol; barrier 227 ± 3 kJ/mol


**CC1CCPSC(=C=O)O1**
1. C=CCCPSC(=O)C=O; reaction energy -34 ± 3 kJ/mol; barrier 176 ± 3 kJ/mol
2. CC(CC=P)OC(=S)C=O; reaction energy +32 ± 3 kJ/mol; barrier 195 ± 3 kJ/mol
3. C/C=C/CPSC(=O)C=O; reaction energy -57 ± 3 kJ/mol; barrier 197 ± 3 kJ/mol
4. C/C=C/CPSC(O)=C=O; reaction energy +37 ± 3 kJ/mol; barrier 250 ± 3 kJ/mol
5. C=CCCPSC(O)=C=O; reaction energy +51 ± 3 kJ/mol; barrier 252 ± 3 kJ/mol


**CC1=CP1CO.O=C/C(Cl)=N\O**
1. C=C1[C@H]([C@H](O)/C(Cl)=N\O)P1CO; reaction energy -95 ± 4 kJ/mol; barrier 117 ± 4 kJ/mol
2. C=C1[C@H]([C@](Cl)(C=O)NO)P1CO; reaction energy -75 ± 4 kJ/mol; barrier 153 ± 4 kJ/mol
3. CC1(N(O)C(Cl)=C=O)CP1CO; reaction energy -63 ± 4 kJ/mol; barrier 185 ± 4 kJ/mol


**CNC1=C(F)C1.NPC1CC1=S**
1. CNC1=C[C@]1(F)S[C@H]1C[C@H]1PN; reaction energy -184 ± 4 kJ/mol; barrier 35 ± 4 kJ/mol
2. CN[C@]12C[C@@]1(F)[C@@]1(C[C@@H]1PN)S2; reaction energy -245 ± 4 kJ/mol; barrier 42 ± 4 kJ/mol


**N#C[C@H]1[C@@H](Cl)[C@H]2S[C@@H]12**
1. N#C[C@@H]1C=C(S)[C@@H]1Cl; reaction energy 0 ± 2 kJ/mol; barrier 242 ± 9 kJ/mol